Loss of propene, calculated (gas phase, no zero-point energy; products apart; closed-shell steps only; machine-learned potential)

(barrier, reaction energy; kcal/mol)
C=CCC(=C)C(C)[SiH3]>>C=C=C(C)[SiH3].C=CC  60.8 ± 0.6  30.9 ± 0.6
C=CCC(C)OCBr>>C=CC.C=COCBr  64.0 ± 0.6  25.9 ± 0.6
CCCSC(C)(Br)CC>>C=CC.CCC(C)(S)Br  78.0 ± 2.1  24.8 ± 0.6
C/C=C(\CCC)CCO>>C/C=C/CCO.C=CC  82.8 ± 2.0  24.3 ± 0.4
CC(C)CC(C)Br>>C=CC.CC(C)Br  94.3 ± 2.1  24.4 ± 0.5